Easiest reactions found, calculated (gas phase, electronic energies; products apart)

C=C(C)CC(=O)NC
→ C=C(C)C/C(O)=N\C: Ea = 195 ± 2 kJ/mol, ΔE = 61 ± 2 kJ/mol
→ C=C(C)C.CN=C=O: Ea = 234 ± 2 kJ/mol, ΔE = 77 ± 2 kJ/mol
→ C=C(C)/C=C(/O)NC: Ea = 267 ± 2 kJ/mol, ΔE = 103 ± 2 kJ/mol
→ C=C1CC(O)(NC)C1: Ea = 285 ± 2 kJ/mol, ΔE = 143 ± 2 kJ/mol
→ C=C(O)NC.C=C=C: Ea = 347 ± 2 kJ/mol, ΔE = 259 ± 2 kJ/mol
→ CC1CC(=O)N(C)C1: Ea = 347 ± 9 kJ/mol, ΔE = -57 ± 2 kJ/mol
→ C#CC.C=C(O)NC: Ea = 347 ± 2 kJ/mol, ΔE = 253 ± 2 kJ/mol
→ C=C1COC(NC)C1: Ea = 395 ± 2 kJ/mol, ΔE = 107 ± 2 kJ/mol